Lowest calculated barriers found (gas phase, no zero-point energy; from a machine-learned potential)

reaction, barrier, reaction energy (kcal/mol)
CC1ONC(Cl)=C1OCBr -> C[C@@H]1O[C@]1(OCBr)C(=N)Cl | 36.5 ± 2.1 | -29.3 ± 0.7